Computed barriers and reaction energies (gas phase, no zero-point energy; products apart; ±2 kJ/mol)

C[C@H]1C[C@H]2C(=[CH2:1])[O:2][C:3]1=C=[CH:4]2 → C[C@H]1C[C@H]2C(=[O:2])[CH2:1][C@H:4]2C#[C:3]1 ([3,3] sigmatropic shift): broken O2–C3; formed C1–C4; barrier 133 kJ/mol   reaction energy -69 kJ/mol

C=[C:1]1[O:2]C2=C=[CH:3][C@H:4]1C[C@@H]2C → C=[C:1]=[CH:4]CC(C)C(C#[CH:3])=[O:2] (rearrangement): broken C1–O2, C3–C4; barrier 156 kJ/mol   reaction energy -64 kJ/mol

C[C@H]1C[C@@H:2]2C=C=C1OC2=[CH2:1] → CC1C[C:2]2=C([CH3:1])OC1=C=C2 ([1,3] hydrogen shift): broken C2–H3; formed C1–H3; barrier 365 kJ/mol   reaction energy 226 kJ/mol


C1OC(=[O:4])[CH:3]1[N:2]=[NH:1] → C1OC([OH:4])=[CH:3]1.[N:1]#[N:2] (loss of nitrogen): broken N1–H5, N2–C3; formed O4–H5; barrier 97 kJ/mol   reaction energy -100 kJ/mol

O=[C:5]1[CH:3]([N:2]=[NH:1])C[O:4]1 → O=[C:5]=[CH:3]C[OH:4].[N:1]#[N:2] (loss of nitrogen): broken N1–H6, N2–C3, O4–C5; formed O4–H6; barrier 137 kJ/mol   reaction energy -169 kJ/mol

N=N[CH:1]1[CH2:2][O:3][C:4]1=O → N=N[CH:1]=[CH2:2].O=[C:4]=[O:3] (retro-[2+2] cycloaddition): broken C1–C4, C2–O3; barrier 178 kJ/mol   reaction energy -79 kJ/mol

O=C1OC[CH:3]1[N:2]=[NH:1] → O=C1OC[CH2:3]1.[N:1]#[N:2] (loss of nitrogen): broken N1–H4, N2–C3; formed C3–H4; barrier 208 kJ/mol   reaction energy -238 kJ/mol

O=[C:3]1OC[CH:2]1N=[NH:1] → O=[CH:3]OC[CH-:2][N+]#[N:1] (rearrangement): broken N1–H4, C2–C3; formed C3–H4; barrier 210 kJ/mol   reaction energy -21 kJ/mol